Computed reactions, easiest found (gas phase, electronic energies; relative to the pair in contact; products in contact; closed-shell steps only)

product, barrier, reaction energy (kcal/mol)

OCC(F)(F)F.[Br-]
F.O=CC(F)F.[Br-]	82 ± 1	14 ± 1  (loss of hydrogen fluoride)
FC(F)(F)[CH-]Br.O	94 ± 1	50 ± 1

COc1ccc(CO)cc1.[Br-]
COc1ccc(CBr)cc1.[OH-]	86 ± 2	55 ± 1  (substitution at carbon)

OCC(F)F.[Cl-]
OCC(F)Cl.[F-]	47 ± 1	39 ± 1  (substitution at carbon)
FC(F)CCl.[OH-]	92 ± 1	56 ± 1  (substitution at carbon)

COc1ccc(CO)cc1.[Cl-]
C[O-].OCc1ccc(Cl)cc1	66 ± 1	53 ± 1  (substitution at carbon)
COc1ccc(CCl)cc1.[OH-]	78 ± 1	41 ± 1  (substitution at carbon)